[1,3] shift of a group: 24 computed examples (gas phase, no zero-point energy; closed-shell steps only; machine-learned potential)

reaction energy in kcal/mol
[C-]#[N+]COC(F)(F)F | C=N[C]OC(F)(F)F | +25.6 ± 0.6
C/C(F)=C(/C)O/N=C/P | CC(=O)C(C)(F)/N=C/P | -45.1 ± 0.6
O=C1CC2COC(Cl)=C2S1 | O=C1C[C@H]2C[C@@]2(C(=O)Cl)S1 | -7.7 ± 0.7
CC(F)([SiH3])C=N | C/C(F)=C\N[SiH3] | -13.2 ± 0.4
C#CCOC(=C)O | C=C=COC(=C)O | -0.1 ± 0.3
CC#CC(=N)Cl | CC(Cl)=C=C=N | +8.7 ± 0.4
O=C=C1OCC1NO | O=C1CC(NO)C1=O | -32.9 ± 0.6
CO/C(CO)=C1\NS1 | COC1(CO)SC1=N | -27.0 ± 0.6
CCCC1(C)C=CCO1 | CCC/C(C)=C\C1CO1 | +23.8 ± 0.4
O=CCOC#CON=C=S | O=C=C(N=C=S)OCC=O | -83.4 ± 0.7
FC/N=C1\C=CC[SiH2]1 | C=NC1(F)C=CC[SiH2]1 | +4.0 ± 0.6
C/N=N/C1CO1 | CN1N=CCO1 | +2.8 ± 0.4
CCC(=C=C(N)SC)PC | CC/C(PC)=C(\C)C(N)=S | -28.5 ± 0.7
CSCCCl | [CH2-]C[S+](C)Cl | +66.3 ± 2.0
C=C(C)C(C)Cl | C/C=C(\C)CCl | +1.0 ± 0.4
C/C([O-])=C\C(=O)CP(C)C | C=C([O-])C(C(C)=O)P(C)C | +16.9 ± 0.7
C=C(OC)C([SiH3])OC | CO/C=C(\C[SiH3])OC | -1.9 ± 0.6
COO/C(C)=C/Cl | COC(Cl)C(C)=O | -69.8 ± 0.5
F[C@]1(Cl)C=C[C@@H](Cl)C1 | FC1=C[C@@H](Cl)[C@@H](Cl)C1 | +3.1 ± 0.6
C=CC(C)Cl | C/C=C/CCl | +0.1 ± 0.3
C#CC(Cl)C[Si](C)(C)C | C[Si](C)(C)CC=C=CCl | -2.3 ± 0.6
CC(C)(N)N=C=O | CC(C)=NC(N)=O | -3.8 ± 0.5
COC(C)(N=C=O)SCO | COC(=O)/N=C(/C)SCO | -5.7 ± 0.7
[C-]#[N+]CF | [CH2-][N+]#CF | +31.4 ± 0.3